Calculated relative energies of isomers, kcal/mol (gas phase, no zero-point energy; best shapes found; from a machine-learned potential, ±0.6 kcal/mol)

C=NC(C)(Cl)C#CC < C=NCC(Cl)=C=CC < CC#CC1(Cl)CN1C ≈ C=C=C=C(Cl)CNC < C=[N+](C)[C-](Cl)C#CC
0, 4, 17, 17, 30